Calculated start, saddle point and product (gas phase, no zero-point energy; machine-learned potential, ±0.8 kcal/mol)

C/N=C/C(C)(N)/N=C(\C)OC → C/N=C/C(C)=N/C(C)(N)OC ([1,3] shift of a group)

26
reactant, positions in Å
C -2.97 -2.59 -0.21
N -2.30 -1.36 -0.58
C -1.09 -1.23 -0.26
C -0.28 0.00 -0.64
C 0.57 -0.38 -1.85
N -1.13 1.14 -0.98
N 0.56 0.27 0.53
C 1.28 1.30 0.62
C 1.49 2.46 -0.30
O 2.05 1.46 1.72
C 1.99 0.42 2.69
H -3.36 -3.06 -1.11
H -2.32 -3.29 0.32
H -3.83 -2.35 0.42
H -0.53 -2.01 0.28
H 1.18 -1.25 -1.62
H -0.08 -0.61 -2.69
H 1.22 0.45 -2.13
H -1.61 1.43 -0.13
H -1.87 0.78 -1.58
H 0.82 2.42 -1.15
H 2.53 2.46 -0.62
H 1.33 3.39 0.25
H 2.68 0.71 3.47
H 2.28 -0.53 2.25
H 0.98 0.32 3.09

26
transition state, 60.6 kcal/mol above the reactant
C -2.63 -2.72 0.17
N -1.90 -1.64 -0.46
C -0.66 -1.56 -0.21
C 0.18 -0.43 -0.71
C 0.16 -0.31 -2.23
N -0.42 1.20 -0.20
N 1.25 -0.17 0.10
C 1.07 1.23 0.23
C 1.85 2.21 -0.62
O 1.21 1.72 1.54
C 0.87 0.83 2.59
H -3.10 -3.32 -0.61
H -2.00 -3.37 0.79
H -3.43 -2.31 0.78
H -0.12 -2.25 0.45
H 0.68 -1.18 -2.62
H -0.87 -0.32 -2.60
H 0.68 0.58 -2.58
H -1.03 1.09 0.61
H -0.76 1.96 -0.79
H 1.69 2.04 -1.68
H 2.91 2.04 -0.41
H 1.60 3.23 -0.36
H 1.00 1.40 3.50
H 1.52 -0.05 2.58
H -0.17 0.49 2.53

26
product, +4.5 kcal/mol relative to the reactant
C -1.05 -4.18 -0.41
N -0.98 -2.80 -0.87
C -0.41 -1.97 -0.10
C -0.27 -0.54 -0.47
C -0.82 -0.14 -1.81
N -0.59 2.31 -0.01
N 0.33 0.16 0.41
C 0.63 1.57 0.24
C 1.64 1.81 -0.87
O 1.32 2.01 1.40
C 0.61 1.84 2.61
H -0.52 -4.81 -1.12
H -0.62 -4.32 0.59
H -2.09 -4.49 -0.40
H 0.01 -2.23 0.88
H -0.21 -0.58 -2.60
H -1.81 -0.58 -1.92
H -0.88 0.93 -1.92
H -1.30 2.05 0.66
H -0.40 3.30 0.10
H 1.23 1.51 -1.84
H 2.54 1.24 -0.66
H 1.89 2.87 -0.90
H 1.29 2.12 3.41
H 0.30 0.80 2.74
H -0.27 2.49 2.67

Changing bonds at start, saddle and product (Å; atoms numbered as listed): C4-N6 1.46, 1.81, 2.91; N6-C8 2.90, 1.55, 1.45